Calculated reactions and barriers (electronic energies, gas phase; products apart; closed-shell steps only; from a machine-learned potential)

F[C:3]1=[N:4][S+]([BH2-][C:1]2=N[CH2:2]SC2)CO1 → F[CH:3]1OC[S+]2[BH2-][C:1]3(CS[CH:2]=N3)[N:4]21 (rearrangement): broken C2–H5; formed C1–N4, H5–C3; Ea = 54.6 ± 0.9 kcal/mol; reaction energy 7.8 ± 0.8 kcal/mol

---

C/C(C(C)O)=[C:2](\[CH2:1]C)[F:3] → CC(C(C)O)=[C:2]=[CH:1]C.[FH:3] (loss of hydrogen fluoride): broken C1–H4, C2–F3; formed F3–H4; Ea = 75.4 ± 0.6 kcal/mol; reaction energy 24.9 ± 0.6 kcal/mol

CC/[C:1](F)=[C:2](\C)C(C)[OH:3] → CC[C@@H:1](F)[C@:2]1(C)[C@H](C)[O:3]1 (rearrangement): broken O3–H4; formed C1–H4, C2–O3; Ea = 77.6 ± 0.6 kcal/mol; reaction energy 8.5 ± 0.6 kcal/mol

CC(O)/C(=C(\F)[CH2:2][CH3:1])[CH3:3] → CC(O)C(C(F)=[CH2:2])=[CH2:3].[CH4:1] (loss of methane): broken C1–C2, C3–H4; formed C1–H4; Ea = 81.8 ± 2.1 kcal/mol; reaction energy 22.3 ± 0.6 kcal/mol

CC/C(F)=[C:1](\C)[CH:2](C)[OH:3] → CC/C(F)=[CH:1]\C.C[CH:2]=[O:3] (loss of acetaldehyde): broken C1–C2, O3–H4; formed C1–H4; Ea = 85.4 ± 0.7 kcal/mol; reaction energy 14.8 ± 0.6 kcal/mol

CC/C(F)=C(\C)[CH:1]([CH3:2])[OH:3] → CC/C(F)=C(\C)[CH:1]=[O:3].[CH4:2] (loss of methane): broken C1–C2, O3–H4; formed C2–H4; Ea = 88.5 ± 0.7 kcal/mol; reaction energy 7.8 ± 0.6 kcal/mol

---

CNC#[C:1][C@@](C)([C@@H](C)Cl)[NH:2]C → CN[C][C@H:1]1[C@@](C)([C@@H](C)Cl)[N:2]1C (rearrangement): broken N2–H3; formed C1–N2, C1–H3; Ea = 72.9 ± 0.8 kcal/mol; reaction energy 20.5 ± 0.8 kcal/mol

CNC#[C:1][C@@:2](C)([C@@H](C)Cl)[NH:3]C → CC(Cl)/[C:2](C)=[N:3]\C.CNC#[CH:1] (fragmentation): broken C1–C2, N3–H4; formed C1–H4; Ea = 75.5 ± 0.8 kcal/mol; reaction energy 20.9 ± 0.8 kcal/mol